Calculated relative energies of isomers, eV (gas phase, electronic energies; best shapes found; from a machine-learned potential)

CCO[C@]1(S)NB[C@@H](C)C1=O < CCO[C@]12NB[C@@H](C)[C@@]1(O)S2 < CCOC12[NH2+][BH-](S1)C(C)C2=O
0.00, 0.35 ± 0.03, 0.44 ± 0.03

---

NOC(=O)/C(Cl)=N\SBr < NOC(=O)S/N=C(/Cl)Br < NOC(=O)C(Cl)(Br)N=S
0.00, 0.17 ± 0.09, 1.34 ± 0.09

---

CC1N=C1C(=O)F < CC=[N+]=C=C([O-])F < C[C@H]1N2C(=O)[C@]12F < C=CN=C=C(O)F
0.00, 0.17 ± 0.02, 0.70 ± 0.02, 0.96 ± 0.02

---

CC1=CN=CCC1C < C=C1C=NCCC1C < C[C@H]1CC=N[C@H]2C[C@@H]12 < C=C1[CH-][NH+]=CCC1C
0.00, 0.06 ± 0.02, 0.47 ± 0.02, 1.18 ± 0.02